Calculated reaction path (gas phase, no zero-point energy; ±0.5 kcal/mol)

N=C=C1OCCS1 → C=C.N=C1SC1=O (loss of ethylene)

12
reactant, positions in Å
N 2.079 -0.967 -2.519
C 1.368 -0.652 -1.556
C 0.423 -0.297 -0.716
O 0.373 0.972 -0.169
C -0.728 1.083 0.732
C -0.954 -0.283 1.354
S -0.806 -1.385 -0.073
H 3.001 -1.308 -2.242
H -0.449 1.835 1.466
H -1.618 1.406 0.189
H -1.949 -0.384 1.779
H -0.199 -0.517 2.100

12
transition state, 44.4 kcal/mol above the reactant
N 2.249 -1.097 -2.179
C 1.357 -0.651 -1.509
C 0.117 -0.176 -1.079
O -0.163 1.046 -1.052
C -0.770 1.121 1.140
C -0.983 -0.205 1.492
S -0.871 -1.406 -0.430
H 3.210 -1.209 -1.885
H 0.192 1.587 1.275
H -1.592 1.757 0.859
H -1.995 -0.530 1.688
H -0.208 -0.735 2.026

12
product, 10.6 kcal/mol relative to the reactant
N 1.749 -0.840 -1.482
C 0.494 -0.842 -1.528
C -0.668 -0.031 -1.639
O -1.232 0.999 -1.754
C 0.005 1.244 1.380
C -0.316 0.033 1.830
S -0.998 -1.835 -1.497
H 2.127 -1.780 -1.386
H 1.023 1.609 1.422
H -0.736 1.903 0.952
H -1.332 -0.333 1.789
H 0.428 -0.625 2.257

Bond lengths, start to saddle to product (Å; atoms in order): O4-C5 1.43, 2.28, 3.38; C6-S7 1.81, 2.27, 3.88; C2-S7 2.73, 2.59, 1.79